Isomers, calculated energies in kcal/mol (gas phase, electronic energies; best shapes found)

CS(=O)(=O)CCCC(N)=O < C=S(=O)(O)CCCC(N)=O < CS(=O)(O)=CCCC(N)=O < CS1(=O)=CCCC(N)(O)O1
0, 49 ± 1, 50 ± 1, 59 ± 1

C=C(CC)C(C)(Cl)C(C)=O < C=C(CC)C(=C)C(C)(O)Cl < C=C(Cl)C(C)(O)C(=C)CC < C=C(CC)[C@@]1(C)O[C@]1(C)Cl < C=C(Cl)O/C(C)=C(\C)CC < C=C1[C@@H](C)[C@@]1(C)[C@](C)(O)Cl
0, 10 ± 1, 15 ± 1, 17 ± 1, 20 ± 1, 28 ± 1

COCCCC[N+](=O)[O-] < COC1CCCN(O)O1 < COCCCCON=O < COCCC/C=[N+](\[O-])O
0, 1 ± 1, 3 ± 1, 12 ± 1

O=CCCC[N+](=O)[O-] < O=CCCCON=O < O=CCC/C=[N+](\[O-])O < O=CCC/C=[N+](/[O-])O < O=[N+](O)CC/C=C/[O-]
0, 3 ± 1, 12 ± 1, 14 ± 1, 51 ± 2